Calculated relative energies of isomers, kcal/mol (gas phase, no zero-point energy; best shapes found; ±0.4 kcal/mol)

| isomer | energy |
|---|---|
| CC(=O)CC(C)=C=O | 0.0 |
| CC1(O)CC(=C=O)C1 | 18.6 |
| C[C@@]1(O)C[C@]12CC2=O | 44.5 |

| isomer | energy |
|---|---|
| C=CC1CCCOC(=O)C1 | 0.0 |
| C=CCCC(=O)CCC=O | 11.1 |
| C=CCCC(=O)O/C=C\C | 11.2 |
| C=CCCC(=O)OCC=C | 14.3 |
| C=CCCC1(O)CC=CO1 | 17.0 |
| C=CCOC1(O)CC=CC1 | 22.9 |
| C=CCOC1CC=CCO1 | 30.0 |
| C=CC/C=C(/O)OCC=C | 42.3 |

| isomer | energy |
|---|---|
| C/C(=N\O)OC[SiH](C)O | 0.0 |
| C/C(=N\O)O[SiH](C)CO | 3.3 |
| C[Si@@H]1CO[C@](C)(NO)O1 | 4.4 |
| C/C(=N/O)O[SiH](C)CO | 4.8 |

| isomer | energy |
|---|---|
| C=C1C(=S)CCC1Cl | 0.0 |
| C=C1C(S)=CCC1Cl | 2.0 |
| ClC1CCC2=C1CS2 | 13.3 |
| C=CC(Cl)C(C)=C=S | 24.7 |